Lowest calculated barriers found (gas phase, electronic energies; products apart)

reaction, reaction energy, barrier (kcal/mol)
OC[SiH2]CCl -> C[SiH](Cl)CO | -44.1 ± 0.3 | 54.0 ± 0.3
OC[SiH2]CCl -> C[SiH](O)CCl | -52.5 ± 0.3 | 62.3 ± 0.3
OC[SiH2]CCl -> ClC[SiH]1CO1.[H][H] | 21.9 ± 0.4 | 63.0 ± 0.4
OC[SiH2]CCl -> O[SiH2]CCCl | -42.0 ± 0.4 | 63.1 ± 0.4
OC[SiH2]CCl -> C1OC[SiH2]1.Cl | 30.1 ± 0.4 | 65.9 ± 0.4
OC[SiH2]CCl -> C1O[SiH2]1.CCl | 16.9 ± 0.4 | 69.4 ± 0.4
OC[SiH2]CCl -> C=[SiH]CO.Cl | 37.2 ± 0.4 | 79.9 ± 2.0
FC(F)[SiH2]CS -> FC[SiH](F)CS | -48.7 ± 0.4 | 50.2 ± 0.4
FC(F)[SiH2]CS -> C1[SiH2]S1.FCF | 5.1 ± 0.4 | 66.5 ± 0.5
FC(F)[SiH2]CS -> C[SiH](S)C(F)F | -30.5 ± 0.4 | 68.7 ± 0.5
FC(F)[SiH2]CS -> FC(F)C[SiH2]S | -30.3 ± 0.4 | 71.6 ± 0.5
FC(F)[SiH2]CS -> C=S.FC(F)[SiH3] | 35.1 ± 0.4 | 75.1 ± 0.4
FC(F)[SiH2]CS -> F.F/C=[SiH]/CS | 38.6 ± 0.4 | 77.0 ± 0.4
FC(F)[SiH2]CS -> F.F/C=[SiH]\CS | 38.6 ± 0.4 | 78.0 ± 0.4
CC(=O)[SiH2]CN -> C/C([O-])=[SiH]/C[NH3+] | 29.9 ± 0.5 | 48.5 ± 0.4
CC(=O)[SiH2]CN -> C[C-](CN)[O+]=[SiH2] | 30.6 ± 0.4 | 64.2 ± 0.4
CC(=O)[SiH2]CN -> C=C(O)[SiH2]CN | 7.7 ± 0.4 | 68.8 ± 0.4
CC(=O)OC[SiH2]S -> CC1(O)OC[SiH2]S1 | 12.0 ± 0.5 | 33.7 ± 0.5
CC(=O)OC[SiH2]S -> C[C@H]1OC[Si@@H](S)O1 | -18.5 ± 0.5 | 46.4 ± 0.5
CC(=O)OC[SiH2]S -> CC(=O)O[SiH](C)S | -47.2 ± 0.5 | 48.3 ± 0.5
CC(=O)OC[SiH2]S -> CC=O.S[SiH]1CO1 | 28.3 ± 0.5 | 64.3 ± 0.5
CC(=O)OC[SiH2]S -> C=C(O)OC[SiH2]S | 30.4 ± 0.5 | 76.5 ± 0.5
CC(=O)OC[SiH2]S -> C=[SiH]S.CC(=O)O | 30.8 ± 0.5 | 78.3 ± 0.5